Isomers, calculated energies in kcal/mol (electronic energies, gas phase; best shapes found; ±0.6 kcal/mol)

| isomer | energy |
|---|---|
| C=C1[BH2-][N+](=C)C(C)=C1C | 0.0 |
| C=C=C(C)/C(C)=N\BC | 0.1 |
| C=C/C(C)=C(/C)N1BC1 | 19.7 |
| C=C=C(C)/C(C)=[N+]1\[BH2-]C1 | 36.7 |
| CC1=C(C)C1(C)[N+]1=C[BH2-]1 | 60.1 |

---

| isomer | energy |
|---|---|
| C[C@]12CC#C[C@H](C1)OC2=O | 0.0 |
| CC12CC=C=C(C1)OC2=O | 3.0 |
| CC12CC=C(C(=O)C1)C2=O | 4.1 |